Calculated reaction energies (electronic energies, gas phase; reactants and products apart; closed-shell steps only; machine-learned potential, ±0.6 kcal/mol)

Reactant: C/C(S)=C(/C)Cl.CC(=N)CPN
Product: CC(=S)[C@](C)(Cl)N[C@@H](C)CPN
Reaction energy: -14.4 kcal/mol

---

Reactant: CCN(C=O)CC(C)=N
Product: CCN1CC(C)=NC1O
Reaction energy: +5.4 kcal/mol

Reactant: CCN(C=O)CC(C)=N
Product: CCN(C=O)/C=C(\C)N
Reaction energy: +3.1 kcal/mol

Reactant: CCN(C=O)CC(C)=N
Product: C=C.CC(=N)C/N=C/O
Reaction energy: +35.1 kcal/mol

Reactant: CCN(C=O)CC(C)=N
Product: C=C(C)N.CCN=C=O
Reaction energy: +12.3 kcal/mol

Reactant: CCN(C=O)CC(C)=N
Product: C=C(C)NO/C=N\CC
Reaction energy: +60.8 kcal/mol

Reactant: CCN(C=O)CC(C)=N
Product: CC(C)=N.CCN=C=O
Reaction energy: +8.5 kcal/mol

Reactant: CCN(C=O)CC(C)=N
Product: C.CCN(C=O)CC#N
Reaction energy: +7.9 kcal/mol

---

Reactant: [BH3-]OC(=[OH+])CC#C
Product: BOC(O)CC#C
Reaction energy: -21.1 kcal/mol

Reactant: [BH3-]OC(=[OH+])CC#C
Product: [BH3-]OC(=[OH+])C1C=C1
Reaction energy: +13.1 kcal/mol

Reactant: [BH3-]OC(=[OH+])CC#C
Product: [BH3-][OH+]/C(O)=C\C#C
Reaction energy: +24.3 kcal/mol

Reactant: [BH3-]OC(=[OH+])CC#C
Product: B.C#CC.O=C=O
Reaction energy: +12.3 kcal/mol

Reactant: [BH3-]OC(=[OH+])CC#C
Product: [BH3-][O+]1C=C=CC1O
Reaction energy: +68.8 kcal/mol